Calculated relative energies of isomers, kcal/mol (gas phase, no zero-point energy; best shapes found; from a machine-learned potential, ±0.6 kcal/mol)

| isomer | energy |
|---|---|
| CC(C#N)CC(C)(C)O | 0.0 |
| C[C@@H]1C[C@](C)(O)CC1=N | 1.4 |
| CC1=C(N)CC(C)(O)C1 | 1.4 |
| CC(=O)CC(=N)C(C)C | 5.8 |
| C=C(N)C(C)CC(C)=O | 7.3 |
| C=C(O)CC(C)C(=C)N | 20.0 |

---

| isomer | energy |
|---|---|
| CCN=C=C(C)O | 0.0 |
| CC#CN(C)CO | 11.7 |
| CC#CN(O)CC | 42.0 |

---

| isomer | energy |
|---|---|
| C[C@@H]1OCC(C)(C)[C@H]1O | 0.0 |
| C[C@@H]1COC[C@@H](C)OC1 | 11.7 |
| C[C@@H]1COC[C@H](C)OC1 | 13.4 |
| C=C(C)COC(C)CO | 18.1 |

---

| isomer | energy |
|---|---|
| CC1=CC(C)(C)C(C)S1 | 0.0 |
| C=C1CC(C)(C)C(C)S1 | 1.6 |
| C=C1CC(C)(C)CCS1 | 2.6 |
| C=CC(C)(C)CC(C)=S | 21.4 |
| C=CC(C)(C)CC(=C)S | 26.4 |

---

| isomer | energy |
|---|---|
| C=C(CO)C(=O)ON | 0.0 |
| C=C(CO)C1(O)NO1 | 22.4 |
| C=C1COC1(O)ON | 26.8 |

---

| isomer | energy |
|---|---|
| OC1(S)CCN=C1P | 0.0 |
| C/N=C(/P)CC(O)=S | 8.4 |
| C=NC(C)(P)C(O)=S | 11.7 |
| C=N[C@@]1(P)C[C@@]1(O)S | 34.2 |